Lowest calculated barriers found (gas phase, no zero-point energy; relative to the pair in contact; products in contact; closed-shell steps only; from a machine-learned potential)

From C#COC(C)=O.CC#[O+]
→ CC#[O+].CC(=O)C=C=O: barrier 5.4 ± 0.4 kcal/mol, ΔE -35.1 ± 0.4 kcal/mol
→ C=C=O.C=C=O.CC#[O+]: barrier 22.7 ± 0.4 kcal/mol, ΔE 0.0 ± 0.4 kcal/mol  (loss of ketene)
From C#COc1ccccc1.C[S-]
→ [CH-]=C(Oc1ccccc1)SC: barrier 9.9 ± 0.8 kcal/mol, ΔE -5.2 ± 0.8 kcal/mol  (addition)
→ CS/C=[C-]\Oc1ccccc1: barrier 10.5 ± 0.8 kcal/mol, ΔE -12.8 ± 0.8 kcal/mol  (addition)
→ CS/C=[C-]/Oc1ccccc1: barrier 18.6 ± 0.8 kcal/mol, ΔE -11.9 ± 0.8 kcal/mol  (addition)
From C=[N+]([O-])[O-].N#C/C=C\C(F)(F)F
→ N#C[CH-]C=C(F)F.O=[N+]([O-])CF: barrier 66.9 ± 2.2 kcal/mol, ΔE 29.4 ± 0.8 kcal/mol  (halogen transfer)
→ C=[N+]([O-])O/C=C/C#N.F[C-](F)F: barrier 93.3 ± 0.9 kcal/mol, ΔE 53.4 ± 0.8 kcal/mol  (substitution at carbon)
From C#CP(C)C.C=[NH2+]
→ C[P+](C)=C=CCN: barrier 10.5 ± 0.5 kcal/mol, ΔE -5.6 ± 0.5 kcal/mol  (addition)
→ C=C=[P+](C)C.C=N: barrier 21.3 ± 0.5 kcal/mol, ΔE 14.6 ± 0.5 kcal/mol  (hydrogen transfer between molecules)
From C#C[N+](=O)[O-].[Br-]
→ [O-][N+]([O-])=C=CBr: barrier 9.0 ± 0.4 kcal/mol, ΔE 3.6 ± 0.6 kcal/mol  (addition)
→ C#CN=O.[O-]Br: barrier 61.8 ± 0.4 kcal/mol, ΔE 59.6 ± 0.5 kcal/mol  (substitution at oxygen)
From C#CCN.[CH2-]C#N
→ CC#N.[C-]#CCN: barrier 5.9 ± 0.5 kcal/mol, ΔE -6.5 ± 0.5 kcal/mol  (hydrogen transfer between molecules)
→ [CH-]=C(CN)CC#N: barrier 8.4 ± 0.5 kcal/mol, ΔE -14.9 ± 0.5 kcal/mol  (addition)
→ N#CC/C=[C-]\CN: barrier 9.6 ± 0.5 kcal/mol, ΔE -16.9 ± 0.5 kcal/mol  (addition)
→ C#C[CH-]N.CC#N: barrier 12.2 ± 0.5 kcal/mol, ΔE -0.5 ± 0.5 kcal/mol  (hydrogen transfer between molecules)
→ N#CCCN.[C-]#C: barrier 44.3 ± 0.5 kcal/mol, ΔE -4.9 ± 0.5 kcal/mol  (substitution at carbon)